Calculated reaction energies (gas phase, no zero-point energy; relative to separate molecules; products apart, ions in contact; closed-shell steps only; machine-learned potential)

reaction, reaction energy (kcal/mol)
CO/C(NN)=C(/N)F -> COC(=N)C(=N)F.N | -33 ± 1
CO/C(NN)=C(/N)F -> COC(=C=N)NN.F | 26 ± 1
CO/C(NN)=C(/N)F -> CO/C(=[NH+]\[NH-])C(N)F | 9 ± 1
C1C2CN12.FC1BCCO1 -> FC1OCCB1CN1CC1 | -42 ± 1
C1C2CN12.FC1BCCO1 -> FC1C2CN2C[BH-]2CC[O+]21 | -36 ± 1
CC(C#N)CCC(C)(C)F -> C=C(C)CCC(C)C#N.F | 18 ± 1
CC(C#N)CCC(C)(C)F -> CC(C)=CCC(C)C#N.F | 17 ± 1
CC(C#N)CCC(C)(C)F -> C#N.C/C=C\CC(C)(C)F | 31 ± 1
CC(C#N)CCC(C)(C)F -> C[C@@H]1C[C@H](C(C)(C)F)C1=N | 20 ± 1
CC1=NNCCC1 -> CC(=N)CCC=N | -6 ± 1
CC1=NNCCC1 -> C=C.C=C(C)N=N | 50 ± 1
CC1=NNCCC1 -> C=C1CCCNN1 | 15 ± 1
CC1=NNCCC1 -> CC1=N[NH2+]C[CH-]C1 | 73 ± 1
CC1=NNCCC1 -> [CH2-][NH+]1CCC(C)=N1 | 70 ± 1
CC1=NNCCC1 -> C=CCC(C)N=N | 25 ± 1
CC1=NNCCC1 -> C=N/N=C(/C)CC | 14 ± 1
CO/C(F)=C\F -> CC(F)C(=O)F | -41 ± 1
CO/C(F)=C\F -> C=[O+][C-](F)CF | 42 ± 1
CO/C(F)=C\F -> COC#CF.F | 51 ± 1
CC(CF)C(N)=S -> CC(CF)C(=N)S | 12 ± 1
CC(CF)C(N)=S -> C/C(CF)=C(\N)S | 17 ± 1
CC(CF)C(N)=S -> C=C(C)C(N)=S.F | 11 ± 1
CC(CF)C(N)=S -> CCC1SC1=N.F | 28 ± 1
CC(CF)C(N)=S -> C/C(CF)=C(/[NH3+])[S-] | 34 ± 1
CC(CF)C(N)=S -> C=CC.NC(F)=S | 22 ± 1
CC(CF)C(N)=S -> CC(F)CC(N)=S | -4 ± 1
CC(CF)C(N)=S -> CCCF.N=C=S | 17 ± 1
FOC1=C[SiH2]OC1(F)F -> O=C1C(F)[SiH2]OC1(F)F | -72 ± 1
FOC1=C[SiH2]OC1(F)F -> FC1(F)O[SiH2][C@@H]2O[C@@]21F | -61 ± 1
FOC1=C[SiH2]OC1(F)F -> FC1=C[SiH2]OC(F)(F)O1 | -85 ± 1
FOC1=C[SiH2]OC1(F)F -> O=C=C[SiH2][O+]=C(F)F.[F-] | 39 ± 2
CC/C(=C/O)N(C)CN -> CC/C(=C/[O-])[NH+](C)CN | 15 ± 1
CC/C(=C/O)N(C)CN -> C=N.CC/C(=C/O)NC | 19 ± 1
C[C@@H](SN(C)O)[C@@]1(N)CO1 -> C/C(SN(C)O)=C(/N)CO | -7 ± 1
[BH3-]/[O+]=C(/F)CC -> BOC(F)CC | -33 ± 1
[BH3-]/[O+]=C(/F)CC -> FC1=[O+][BH2-]CC1.[H][H] | 11 ± 1
CC/N=C\NP -> C/C=N/C=N.P | 19 ± 1
N#CC(=S)C(N)OC1=C(Br)C1 -> N#C/C(=C\N)SC1(Br)CC1=O | -40 ± 1
N#CC(=S)C(N)OC1=C(Br)C1 -> N#C[C@@]1(S)[C@@H](N)O[C@]12C=C2Br | -12 ± 1
N#CC(=S)C(N)OC1=C(Br)C1 -> N=C1NC(OC2=C(Br)C2)C1=S | 12 ± 1